[1,3] hydrogen shift: 25 computed examples (gas phase, no zero-point energy; closed-shell steps only)

reaction energy in kJ/mol
CSC#C/N=C(/C)O → C=C(O)NC#CSC: 69 ± 2
COC1(O)CCSC(=O)C1 → COC1(O)C=C(O)SCC1: 65 ± 3
CC/C(C)=C(\CC)CC(O)=S → CC/C(C)=C(\CC)CC(=O)S: -7 ± 3
CC(=O)NCCP(C)C → C=C(O)NCCP(C)C: 105 ± 3
Cc1ccc(CCC=O)cc1 → Cc1ccc(C/C=C/O)cc1: 36 ± 2
C/C=C(\CC)S/C=C/O → C/C=C(\CC)SCC=O: -23 ± 3
CC(C)(C)CC[N+](=O)[O-] → CC(C)(C)C/C=[N+](\[O-])O: 46 ± 3
CC(C)CCc1ccc(N)cc1 → CC(C)CCC1=CCC(=N)C=C1: 112 ± 4
C=C1CC(O)=NC1C → C=C1CC(=O)NC1C: -46 ± 2
C=C1NC(C)=C(C)OP1N → CC1=NC(C)=C(C)OP1N: -28 ± 3
NC1CC(=S)C1=C=O → [NH3+]C1C=C([S-])C1=C=O: 178 ± 2
COCCCC(=O)OC → COCC/C=C(\O)OC: 109 ± 2
C[BH2-]O/C(OCCC(C)=O)=[O+]\C → CBOC(OC)OCCC(C)=O: -98 ± 4
CS(=O)(=O)CCC(F)F → C=S(=O)(O)CCC(F)F: 194 ± 3
CC/C(C)=C(\CC)CC(O)=S → CC/C(C)=C(/C=C(\O)S)CC: 55 ± 3
C=NC(S)(CN)CN → C=[NH+]C([S-])(CN)CN: 64 ± 2
C#CCC[N+](=O)[O-] → C#CC/C=[N+](/[O-])O: 63 ± 2
C=C1CC(O)=NC1C → CC1=C(C)N=C(O)C1: -23 ± 2
CCC(N)=C(N)N → CC/C(N)=C(/[NH-])[NH3+]: 200 ± 2
CSCCC(N)=O → CSC/C=C(/N)O: 88 ± 2
C=COCC(/C=N/C)NC → C=COC/C(=C\NC)NC: 12 ± 3
C/C=[N+](/C)COC → CC/[N+](C)=C\OC: -51 ± 2
C=C1NC(C)=C(C)OP1N → C=C1[NH2+]C(=C)P(N)O[C-]1C: 298 ± 3
SN1NC/C1=C/Cl → [S-]N1[NH2+]C/C1=C/Cl: 102 ± 2
C/N=C(\C)N(C)OCC(C)=S → C/N=C(\C)N(C)O/C=C(\C)S: -1 ± 3